Isomers, calculated energies in kJ/mol (gas phase, no zero-point energy; best shapes found; ±3 kJ/mol)

NOC1(O)CCCC(O)=N1 ≈ N=C(O)CCCC(=O)ON < NOC1(O)CCC=C(O)N1 < NOC(N)(O)CCC=C=O
0, 0, 60, 115

C=C/C(C)=C/[SiH2]O < CC1=CCC1[SiH2]O < C/C=C(C)\C=[SiH]/O < C/C=C(/C)C1O[SiH2]1
0, 40, 76, 140

C[C@H]1CCO[C@@](C)(NCl)S1 < C[C@H]1CCON[C@@](C)(Cl)S1 < C/C(Cl)=N\OCCC(C)S < CC1CC[NH+]([O-])C(C)(Cl)S1 < C=C(Cl)SC(C)CCON
0, 55, 77, 108, 133

O=C(F)C1CNCC/C1=C\O < C=C(C=O)C(CNC)C(=O)F < C=NCC(C(=O)F)/C(C)=C/O < C=NCC/C(=C\O)CC(=O)F < C=NCC/C(=C\C(=O)F)CO < O=C[C@]12CCNC[C@H]1[C@]2(O)F
0, 59, 63, 64, 74, 89